Isomers by computed energy, kJ/mol (electronic energies, gas phase; best shapes found)

CCP(N)(=S)Cl < CCP(Cl)SN < CP(CCl)SN
0, 151 ± 2, 221 ± 2

---

CC1(O)CC(=O)CN1 < CC(=O)CC1(N)CO1 < C=C(O)CC1(N)CO1 < CC1(O)C=C(CO)N1 < C[C@]1(O)C[C@@]2(CO2)N1
0, 94 ± 2, 133 ± 2, 160 ± 2, 164 ± 2

---

COC(Cl)N(C)N < C[N+](C)(N)C([O-])Cl < COC(N)N(C)Cl < CO[C-](Cl)N(C)[NH3+]
0, 12 ± 2, 16 ± 2, 295 ± 2

---

C=C1N=C(O)SP1C < C/P=C1/CSC(O)=N1 < CP1C/C1=N\C(=O)S < CP1C/C1=N\C(O)=S < O/C(S)=N/C12CP1C2 < CP1=CC=1/N=C(/O)S
0, 63 ± 2, 156 ± 2, 169 ± 2, 171 ± 2, 202 ± 2

---

CC[C@](O)(C=N)[C@@H](C)NC=O < CC[C@]1(O)CN[C@H](O)N=C1C < CC[C@@]1(C=N)O[C@H](O)N[C@@H]1C < CC[C@](O)(C=N)[C@@H](C)/N=C/O < C/C=N/C(O)N/C=C(\O)CC < C/C=N/C(O)N/C=C(/O)CC
0, 23 ± 3, 31 ± 3, 56 ± 3, 89 ± 3, 109 ± 3

---

N=[PH]1NC(=O)CO1 < NPNC(=O)C=O < O=C1CONPN1 < OC1=NPNOC1 < O=C1C[NH+]([O-])PN1 < Oc1co[nH][pH][nH]1 < N=PNOCC=O < N=[PH]=[NH+]/C([O-])=C\O < N=C(O)CON=P
0, 62 ± 2, 236 ± 2, 272 ± 2, 315 ± 2, 329 ± 2, 342 ± 2, 348 ± 9, 367 ± 2